Isomers, calculated energies in kcal/mol (gas phase, electronic energies; best shapes found)

CC(C)CC(=N)[O-] < CC(C)/C=C(/N)[O-] < CC(C)/C=C(/[NH-])O < C[C-](C)CC(N)=O
0.0, 14.9 ± 0.5, 29.6 ± 0.5, 36.4 ± 0.5

C=C(/C=C1\C=CC=[S+]1)CO < CC1(/C=C2\C=CC=[S+]2)CO1 < OCC1=CC2=[S+][C@@H]3[C@H](C1)[C@H]23
0.0, 14.1 ± 0.7, 52.8 ± 0.7

CCC(=N)/C=N\C < CC/C=N\C=N/C < C=NC(N)/C=C\C < C=N[C@@H]1N[C@H]1CC < C=N[CH-]/[NH+]=C/CC
0.0, 0.5 ± 0.5, 4.7 ± 0.5, 11.8 ± 0.5, 28.4 ± 0.5

C/C=C(\C(=O)/C=C\N)C(C)O < C/C=C(\C(O)=C\C=N)C(C)O < C=C/C(=C(O)/C=C\N)C(C)O
0.0, 5.9 ± 0.8, 15.0 ± 0.8

OC1COCS1 < COCC(O)=S < C=C(O)SCO < O=CCOCS < OCOCC=S < O/C=C/OCS
0.0, 4.9 ± 0.4, 6.0 ± 0.4, 11.6 ± 0.4, 15.7 ± 0.4, 21.2 ± 0.4

CC(=S)OC(C)Cl < CC(=S)CC(O)Cl < C[C@@]1(S)C[C@@H](Cl)O1
0.0, 3.0 ± 0.5, 14.3 ± 0.5

O=C=NCC1=CC1 < [O-]C1=C2CC2C=[NH+]1 < O=C1NCC2=C1C2 < OC1=NCC2=C1C2
0.0, 9.1 ± 0.5, 14.3 ± 0.5, 26.2 ± 0.5

NPCC(=C=S)N=O < [NH2+]=PC/C(C=S)=N\[O-] < NPC1C(=S)/C1=N/O
0.0, 11.6 ± 2.1, 12.6 ± 0.6

CC(C)CC(=S)C(=O)O < CC1CSC(=C(O)O)C1 < CC(C)CC1(S)OC1=O
0.0, 6.0 ± 0.6, 24.5 ± 0.6

C=C(C=C=O)CC=O < O=C=CC1(C=O)CC1 < CCC(=C=C=O)C=O < O=CC#CCCC=O < O=C=C=C1CCC1O < OC#CC1=CCC1O
0.0, 5.8 ± 0.3, 11.4 ± 0.3, 15.5 ± 0.3, 25.9 ± 0.3, 45.1 ± 0.3